Easiest reactions found, calculated (electronic energies, gas phase; products apart; closed-shell steps only)

reaction, barrier, reaction energy (kJ/mol)
Cc1cn(C)c(F)nc1=O -> C/N=C/C(C)=C=O.N#CF | 324 ± 3 | +295 ± 3
Cc1cn(C)c(F)nc1=O -> CC1=NC(F)=NC(=O)C1C | 330 ± 3 | +22 ± 3
Cc1cn(C)c(F)nc1=O -> C=C1C=[N+](C)C(F)N=C1[O-] | 443 ± 3 | +188 ± 3
Cc1cn(C)c(F)nc1=O -> [CH2-][n+]1cc(C)c(O)nc1F | 457 ± 9 | +181 ± 3
Cc1cn(C)c(F)nc1=O -> C=C1C(=O)N[C@]2(F)[C@H]1N2C | 485 ± 3 | +141 ± 3